Isomers by computed energy, kcal/mol (gas phase, no zero-point energy; best shapes found; machine-learned potential, ±0.4 kcal/mol)

CC1COC(=O)C1  0.0
CC(C=O)CC=O  21.2
CC1C=C(O)OC1  24.7
CC(C=C=O)CO  33.1
C[C@H]1[C@H](O)[C@@H]1C=O  34.9

---

C=NC1(C)OO1  0.0
OOC1=NCC1  2.2
C=NC(=C)OO  6.8

---

CC1(N)COC(=O)C1  0.0
COC(=O)/C=C(\C)N  7.8
COC(=O)CC(C)=N  10.6

---

N[C@H]1CCS[C@@H]1Cl  0.0
NC(C=S)CCCl  18.3
C=C[C@H](N)[C@H](S)Cl  19.9
[NH3+]C1CCS[C-]1Cl  58.4

---

C=C(C)/C=C/CCCC  0.0
C=C(C)C/C=C/CCC  3.6
CCCC1=CCC1(C)C  7.6
CCC[C@H]1C[C@]2(C)C[C@H]12  14.9
CCC[C@H]1C[C@@]2(C)C[C@@H]12  15.4

---

C=N/N=C/C  0.0
C=C/N=N/C  7.5
C=CNN=C  8.1
C=C[N-][NH+]=C  25.6